Calculated relative energies of isomers, kcal/mol (electronic energies, gas phase; best shapes found; machine-learned potential, ±0.6 kcal/mol)

isomer,energy
CC1OCCP1C(=O)O,0
CCP(CC=O)C(=O)O,0
C=CP(C(=O)O)C(C)O,12
C=CP(CCO)C(=O)O,15
C[C@@H]1OCC[C@@]2(O)OP12,20
C=COCCPC(=O)O,21
C=COCCP=C(O)O,42

isomer,energy
C=N[C@@H](O)[C@H](C)CC(=S)NN,0
C=N[C@@H](O)[C@H](C)C/C(S)=N\N,11
C=N[C@H]1O[C@]([S-])([NH2+]N)C[C@H]1C,23

isomer,energy
S=C=NC/C=C/CCl,0
C=CC(CCl)N=C=S,0
C=CC(CCl)SC#N,4
S=C=N[C@@H]1C[C@H]1CCl,5

isomer,energy
CC1(O)CCCN1,0
OC1CCNCC1,5
C[C@@H]1NCC[C@@H]1O,7
CCNC(C)C=O,15
CCNCCC=O,16